Loss of isocyanic acid, calculated (electronic energies, gas phase; closed-shell steps only)

(barrier; kJ/mol)
- N#COC1CN1 → C1=NC1.N=C=O: 102 ± 2
- N#COCC(O)C=S → C=C(O)C=S.N=C=O: 144 ± 2
- COC#CC(C)N(O)N=C=O → COC#CC(C)N=O.N=C=O: 187 ± 9
- CCN[C@H]1[C@H](C)[C@H]1OC#N → CCNC1C=C1C.N=C=O: 200 ± 3
- COC#CC(C)N(O)N=C=O → COC#C/C(C)=N\O.N=C=O: 207 ± 3
- C[C@H]1N[C@@H]1OC(N)=O → C[C@H]1N[C@@H]1O.N=C=O: 232 ± 2
- N#COC1=CCC=C1 → C1#CCC=C1.N=C=O: 343 ± 2
- C[C@]12C[SiH2]N(C[C@@H]1C(N)=O)C2 → CC12CCN(C1)[SiH2]C2.N=C=O: 373 ± 3